Loss of ketene: 10 computed examples (electronic energies, gas phase; products apart; closed-shell steps only; from a machine-learned potential, ±0.6 kcal/mol)

reaction energy, barrier in kcal/mol
- C#CCC(=N)CC(C)=O → C#CCC(=C)N.C=C=O: 31.7, 71.9
- CC(=O)NC(=N)CC(N)=O → C=C=O.N=C(N)CC(N)=O: 38.1, 79.4
- CC(=O)CC(=N)COC(F)(F)F → C=C(N)COC(F)(F)F.C=C=O: 31.2, 68.9
- CC(=O)OC(=N)Cc1ccc(F)cc1 → C=C=O.NC(=O)Cc1ccc(F)cc1: 17.9, 38.1
- CC(=O)N(C)C#CC#N → C=C=O.CN=C=CC#N: 33.3, 65.2
- CC(=O)OCC(=N)CN → C=C=O.N=C(CN)CO: 36.7, 76.1
- COC(=N)CNC(C)=O → C=C=O.COC(=N)CN: 40.9, 76.3
- CC(=O)OCC(=N)CCl → C=C=O.N=C(CO)CCl: 37.2, 76.5
- CC(=O)ON1CCC1C → C=C=O.CC1CCN1O: 36.8, 76.7
- CC(=O)C(C)(C)N → C=C=O.CC(C)N: 29.5, 85.5